Easiest reactions found, calculated (gas phase, electronic energies; products apart; closed-shell steps only; from a machine-learned potential)

Start: COCC1=NCC1C

| product | barrier (kcal/mol) | reaction energy (kcal/mol) | kind |
|---|---|---|---|
| C=N/C(=C/C)COC | 34.5 ± 0.6 | -1.4 ± 0.6 | ring opening |
| C=N/C(=C\C)COC | 40.9 ± 0.6 | -2.9 ± 0.6 | ring opening |
| C=C1NCC1C.C=O | 53.3 ± 0.6 | 11.8 ± 0.6 | loss of formaldehyde |
| C=CC.COCC#N | 55.6 ± 2.1 | 0.8 ± 0.6 | retro-[2+2] cycloaddition |
| CO/C=C1/NCC1C | 74.3 ± 0.6 | 5.6 ± 0.6 | [1,3] hydrogen shift |
| C=C1N=CC1C.CO | 90.1 ± 0.6 | 17.7 ± 0.6 | loss of methanol |

Start: C/C=C(/C)SC(C)CS

| product | barrier (kcal/mol) | reaction energy (kcal/mol) | kind |
|---|---|---|---|
| C/C=C/S.CCC(C)=S | 46.0 ± 0.6 | 19.8 ± 0.6 |  |
| C/C=C(/C)SCC.C=S | 85.0 ± 0.6 | 28.3 ± 0.6 |  |

Start: C/C=C(\O)[C@H]1CO[C@H](O)C1

| product | barrier (kcal/mol) | reaction energy (kcal/mol) | kind |
|---|---|---|---|
| C/C=C(\O)C(CO)CC=O | 45.6 ± 0.4 | 8.4 ± 0.4 |  |
| C/C=C(\O)C(C)COC=O | 84.8 ± 0.4 | -3.6 ± 0.4 |  |
| CC=C=O.OC1CCCO1 | 94.3 ± 0.4 | 21.1 ± 0.4 |  |

Start: C[C@]1(F)NN=C([SiH3])[C@@H](O)O1

| product | barrier (kcal/mol) | reaction energy (kcal/mol) | kind |
|---|---|---|---|
| CC(=O)F.N=N/C([SiH3])=C/O | 42.2 ± 0.7 | 28.6 ± 0.7 | retro-[4+2] cycloaddition |
| CC(O)(F)N/N=C(/[SiH3])C=O | 51.3 ± 0.7 | 3.8 ± 0.7 |  |
| CC1(F)[NH2+][N-]C([SiH3])=C(O)O1 | 59.0 ± 0.7 | 45.5 ± 0.7 | hydrogen shift |
| C[C@]1(F)NNC(=[SiH2])[C@@H](O)O1 | 59.7 ± 0.7 | 34.9 ± 0.7 | [1,3] hydrogen shift |
| C[C@]1(F)NN[C@@]2([SiH3])O[C@H]2O1 | 79.5 ± 0.7 | 27.5 ± 0.7 |  |

Start: C=N/C(=C/C=N)N(O)Cl

| product | barrier (kcal/mol) | reaction energy (kcal/mol) | kind |
|---|---|---|---|
| C=NC(/C=C\N)=[N+](/[O-])Cl | 20.1 ± 0.6 | -8.6 ± 0.6 | [1,6] hydrogen shift |
| C=N/C(=C/C=N)N=O.Cl | 24.0 ± 0.6 | 1.3 ± 0.6 | loss of hydrogen chloride |
| C=N/C(=N\O)C(Cl)C=N | 27.9 ± 2.1 | -31.4 ± 0.6 | [1,3] shift of a group |
| C=N/C(C=C=N)=N\O.Cl | 33.4 ± 0.6 | -11.3 ± 0.6 | loss of hydrogen chloride |
| C/N=C(/C=C/[NH-])[N+](=O)Cl | 41.9 ± 0.6 | 27.6 ± 2.1 | [1,5] hydrogen shift |

Start: C[C@H]1C[C@]1(O)C(=O)C#N

| product | barrier (kcal/mol) | reaction energy (kcal/mol) | kind |
|---|---|---|---|
| C=CC/C(O)=C(/O)C#N | 50.0 ± 0.6 | -1.7 ± 0.7 |  |
| CC(C)=C(O)C(=O)C#N | 54.2 ± 2.2 | -11.0 ± 0.6 |  |
| C=C(C)C(O)C(=O)C#N | 56.6 ± 0.7 | -1.2 ± 0.6 |  |
| CC(C)C(=O)C(=O)C#N | 79.3 ± 0.7 | -11.1 ± 0.6 |  |
| CC1C=C1C(=O)C#N.O | 81.1 ± 0.7 | 42.1 ± 0.6 | loss of water |

Start: C#C[C@H](C#C[C@@H](C)S)OC

| product | barrier (kcal/mol) | reaction energy (kcal/mol) | kind |
|---|---|---|---|
| C#CC=C=CC(C)S.C=O | 46.1 ± 0.7 | 2.0 ± 0.8 | loss of formaldehyde |
| C=C=CC#CC(C)S.C=O | 46.5 ± 0.7 | 1.6 ± 0.7 | loss of formaldehyde |
| C#C[C@H](/C=C1/S[C@@H]1C)OC | 61.8 ± 0.7 | -13.8 ± 0.7 |  |
| COC1(C#CC(C)S)C=C1 | 65.0 ± 0.7 | 10.0 ± 0.7 |  |

Start: CSCOC(=C=O)C#CS

| product | barrier (kcal/mol) | reaction energy (kcal/mol) | kind |
|---|---|---|---|
| CSCOC(=C=C[S-])C#[O+] | 40.4 ± 0.7 | 13.2 ± 0.7 | [1,2] hydrogen shift |
| CSCOC1=C(C=S)C1=O | 44.5 ± 0.7 | -4.8 ± 0.7 |  |
| O=CC1=C=C(S)CSCO1 | 80.8 ± 0.8 | -18.6 ± 0.7 |  |

Start: C=C(CC=O)OCS

| product | barrier (kcal/mol) | reaction energy (kcal/mol) | kind |
|---|---|---|---|
| C=S.CC(=O)CC=O | 34.7 ± 0.6 | 6.2 ± 0.6 |  |
| C=C(O)CC=O.C=S | 46.3 ± 0.6 | 16.2 ± 0.6 |  |
| O=CCC1CSCO1 | 64.6 ± 2.1 | -15.2 ± 0.6 |  |
| C=C(/C=C/O)OCS | 71.4 ± 0.6 | 4.3 ± 0.6 | [1,3] hydrogen shift |

Start: CCC1(O)C=CCC1=O

| product | barrier (kcal/mol) | reaction energy (kcal/mol) | kind |
|---|---|---|---|
| C=C.O=C1CCC=C1O | 52.8 ± 0.5 | 17.3 ± 0.4 | loss of ethylene |
| C=C.OC1=C(O)CC=C1 | 57.9 ± 0.4 | 37.4 ± 0.4 | loss of ethylene |
| CCC1=CC=CC1=O.O | 63.1 ± 0.4 | 13.6 ± 0.4 | loss of water |
| CC/C(O)=C\C=C/C=O | 69.7 ± 0.4 | 12.2 ± 0.4 |  |
| CC.O=C1C=CC=C1O | 70.3 ± 2.0 | 21.9 ± 0.4 | loss of ethane |
| CC[C@]12O[C@H]1CCC2=O | 74.0 ± 0.4 | 8.5 ± 0.4 |  |
| CCC1(O)C=CC=C1O | 76.7 ± 0.4 | 10.7 ± 0.4 | [1,3] hydrogen shift |
| C=CCC(=O)C(=O)CC | 86.1 ± 0.4 | 8.5 ± 0.4 |  |
| CC.O=C1C=CCC1=O | 92.6 ± 0.4 | 14.6 ± 0.4 | loss of ethane |

Start: COC[C@H](F)[C@H](N)C(C)(C)O

| product | barrier (kcal/mol) | reaction energy (kcal/mol) | kind |
|---|---|---|---|
| CO/C=C\C(N)C(C)(C)O.F | 57.4 ± 0.8 | 10.3 ± 0.8 | loss of hydrogen fluoride |
| COC/C=C(\N)C(C)(C)O.F | 61.4 ± 0.8 | 7.8 ± 0.8 | loss of hydrogen fluoride |
| C=C(F)C(N)C(C)(C)O.CO | 79.2 ± 0.8 | 12.4 ± 0.8 | loss of methanol |
| CC(C)=O.COCC(F)CN | 84.7 ± 0.8 | 11.6 ± 0.8 | loss of acetone |
| C.COC[C@H](F)[C@H](N)C(C)=O | 87.2 ± 0.8 | 7.2 ± 0.8 | loss of methane |

Start: NN1C=C1

| product | barrier (kcal/mol) | reaction energy (kcal/mol) | kind |
|---|---|---|---|
| NC1C=N1 | 34.4 ± 0.3 | -53.6 ± 0.3 | [1,3] shift of a group |
| N=[N+]1[CH-]C1 | 51.0 ± 0.3 | -4.6 ± 0.3 | [1,3] hydrogen shift |